Computed reactions and their energies (gas phase, no zero-point energy; reactants and products apart; from a machine-learned potential, ±3 kJ/mol)

C=NC[SiH2]N.NC1=NC1N
→ C=NC[Si@@H](N)N1C(=N)[C@@H]1N.[H][H]: ΔE = -40 kJ/mol
→ C=NC[SiH](N)N.NC1C=N1: ΔE = -75 kJ/mol